Calculated relative energies of isomers, eV (electronic energies, gas phase; best shapes found; machine-learned potential, ±0.03 eV)

| isomer | energy |
|---|---|
| CC(=O)COP(=O)(O)O | 0.00 |
| O=CCCOP(=O)(O)O | 0.26 |
| O=P1(O)OCC(O)CO1 | 0.49 |
| O=P1(O)OCC(CO)O1 | 0.58 |
| O=P(O)(O)O/C=C/CO | 0.91 |
| O=P(O)(O)O/C=C\CO | 0.92 |
| O=P(O)(O)OCC1CO1 | 1.24 |
| OP1(O)(O)OCC2OC21 | 2.39 |